Computed reactions and their energies (gas phase, electronic energies; reactants and products apart; closed-shell steps only)

reaction, reaction energy (kJ/mol)
COC(=S)/C(C)=C\CO>>C=O.CC(=C=S)CCO,123 ± 3
COC(=S)/C(C)=C\CO>>C=C(C)C(=S)OC.C=O,74 ± 3
C=C(F)N=S.CNN(C)CS>>C/C(F)=N\SN(C)N(C)CS,-170 ± 3
C=C(F)N=S.CNN(C)CS>>CN(CS)NCC/C(F)=N\S,-169 ± 3
C=C(F)N=S.CNN(C)CS>>CNN(CS)CS/N=C(\C)F,-191 ± 3
OC1C=C1CS>>O=C/C=C/CS,-170 ± 2
OC1C=C1CS>>C=C(C=O)CS,-173 ± 2
OC1C=C1CS>>OC1(CS)C=C1,-1 ± 2
OC1C=C1CS>>O.SC=C1C=C1,80 ± 2
O=C1CC=CN1.O=CCC(O)O>>O=CCC(O)O.OC1=NC=CC1,48 ± 4
O=C1CC=CN1.O=CCC(O)O>>O=C1CC(OCCC(O)O)C=N1,11 ± 4
O=C1CC=CN1.O=CCC(O)O>>C=C/C=N\C=O.O=CCC(O)O,119 ± 4
CC#COC#CC(N)=O>>CC1=[C-][O+]=C=C1C(N)=O,51 ± 9
CC#COC#CC(N)=O>>C=C=C=[O+]/[C-]=C/C(N)=O,151 ± 9
CC#COC#CC(N)=O>>CC#COC(N)=C=C=O,-78 ± 3
C=CS/N=C/CC(F)CN>>CC=S.N#CCC(F)CN,-30 ± 3
C=CS/N=C/CC(F)CN>>C=CS/N=C/CCF.C=N,108 ± 3